Easiest reactions found, calculated (gas phase, electronic energies; relative to separate molecules; products apart, ions in contact; closed-shell steps only)

{"reactant": "C=C1[C@H]2N[C@@]12O.S=C1CC2NN12", "reactions_kj_mol": [{"product": "C=C1C2[NH+](C3([S-])CC4NN43)C12O", "reaction_energy": -19, "barrier": 50, "error": 4, "type": "addition"}]}

---

{"reactant": "CN[C@H](C)[C@@]12CN1N2", "reactions_kj_mol": [{"product": "C=NC(=N)C(C)NC", "reaction_energy": -210, "barrier": 109, "error": 2}]}

---

{"reactant": "CC1=C[C@H]2CS[C@]1(C)N2", "reactions_kj_mol": [{"product": "C=S.Cc1cc[nH]c1C", "reaction_energy": 71, "barrier": 77, "error": 3, "type": "retro-[4+2] cycloaddition"}, {"product": "CC1=CC(CS)N=C1C", "reaction_energy": -9, "barrier": 115, "error": 3}, {"product": "CC1=C(C)NC(C=S)C1", "reaction_energy": 35, "barrier": 214, "error": 3}, {"product": "CC1=N[C@@H]2CS[C@@]1(C)C2", "reaction_energy": -45, "barrier": 303, "error": 3}]}

---

{"reactant": "C[C@]1(N)C[C@H]1CCO", "reactions_kj_mol": [{"product": "C/C(N)=C(\\C)CCO", "reaction_energy": -43, "barrier": 281, "error": 2}, {"product": "C=C[C@@H]1C[C@]1(C)N.O", "reaction_energy": 50, "barrier": 300, "error": 2, "type": "loss of water"}, {"product": "C=C(N)C(C)CCO", "reaction_energy": -35, "barrier": 301, "error": 9}, {"product": "C=O.C[C@@H]1C[C@]1(C)N", "reaction_energy": 84, "barrier": 377, "error": 2, "type": "loss of formaldehyde"}]}

---

{"reactant": "C=C1CN=C1P.CC(P)(Cl)CN", "reactions_kj_mol": [{"product": "C[C@]1(P[C@@](C)(Cl)CN)CN=C1P", "reaction_energy": -110, "barrier": 169, "error": 4, "type": "addition"}]}

---

{"reactant": "COCO/C(C)=[O+]\\CS", "reactions_kj_mol": [{"product": "C=[SH+].COCOC(C)=O", "reaction_energy": 47, "barrier": 51, "error": 3, "type": "dissociation"}, {"product": "C=S.COCOC(C)=[OH+]", "reaction_energy": 30, "barrier": 89, "error": 3}]}

---

{"reactant": "CONC1(C)C=NOCC1", "reactions_kj_mol": [{"product": "COC1(C)C=NOCCN1", "reaction_energy": -87, "barrier": 358, "error": 3}, {"product": "CC1(NCO)C=NOCC1", "reaction_energy": -156, "barrier": 359, "error": 9}, {"product": "CONC1(C)CCOC1=N", "reaction_energy": -163, "barrier": 391, "error": 4}]}

---

{"reactant": "FC#C[C@]12C[C@H]1N2", "reactions_kj_mol": [{"product": "C=C(C#CF)C=N", "reaction_energy": -183, "barrier": 128, "error": 2}, {"product": "C=CC(=N)C#CF", "reaction_energy": -184, "barrier": 143, "error": 2}, {"product": "C=CN[C]C#CF", "reaction_energy": -23, "barrier": 150, "error": 2}, {"product": "FC#CC1CC=N1", "reaction_energy": -120, "barrier": 230, "error": 2}, {"product": "FC=C=C1C=CN1", "reaction_energy": -148, "barrier": 312, "error": 2}]}